Calculated barriers (electronic energies, gas phase; relative to separate molecules; closed-shell steps only)

{
  "reactant": "CC1C(O)=CN1C",
  "reactions_kcal_mol": [
    {
      "product": "C/C=C(O)/C=N/C",
      "barrier": 28.4,
      "error": 0.5,
      "type": "ring opening"
    },
    {
      "product": "CC1=[N+](C)[CH-]C1O",
      "barrier": 57.8,
      "error": 0.5,
      "type": "[1,2] hydrogen shift"
    },
    {
      "product": "C[C@@H]1[C@@H]2O[C@@H]2N1C",
      "barrier": 59.7,
      "error": 0.5
    },
    {
      "product": "C[C@@H]1[C@H]2O[C@H]2N1C",
      "barrier": 60.8,
      "error": 0.5
    },
    {
      "product": "CC1C(=O)CN1C",
      "barrier": 66.0,
      "error": 0.5
    }
  ]
}

* * *

{
  "reactant": "CC(=O)ONS",
  "reactions_kcal_mol": [
    {
      "product": "CC(=O)O.N=S",
      "barrier": 25.0,
      "error": 0.5,
      "type": "loss of acetic acid"
    },
    {
      "product": "CC=O.O=[NH+][S-]",
      "barrier": 63.2,
      "error": 0.4,
      "type": "loss of acetaldehyde"
    },
    {
      "product": "C=C(O)ONS",
      "barrier": 76.1,
      "error": 0.4,
      "type": "[1,3] hydrogen shift"
    },
    {
      "product": "C=C=O.ONS",
      "barrier": 77.8,
      "error": 0.4,
      "type": "loss of ketene"
    },
    {
      "product": "C[C]O.O=NS",
      "barrier": 85.3,
      "error": 0.4
    }
  ]
}

* * *

{
  "reactant": "BC.NC1=CC(=O)C=CC1=O",
  "reactions_kcal_mol": [
    {
      "product": "CBC1CC(=O)C=C(N)C1=O",
      "barrier": -1.5,
      "error": 0.8,
      "type": "addition"
    },
    {
      "product": "CBC1C(=O)C=CC(O)=C1N",
      "barrier": 56.8,
      "error": 1.0,
      "type": "addition"
    }
  ]
}

* * *

{
  "reactant": "COC(N)C=N.O=CC1(F)NS1",
  "reactions_kcal_mol": [
    {
      "product": "CO[C@@H](C=N)N[C@@H](O)[C@]1(F)NS1",
      "barrier": 28.8,
      "error": 0.8,
      "type": "addition"
    }
  ]
}

* * *

{
  "reactant": "C=CO.CCC1=CC(=O)C=CC1=O",
  "reactions_kcal_mol": [
    {
      "product": "CCC1(CC=O)CC(=O)C=CC1=O",
      "barrier": 26.9,
      "error": 0.5,
      "type": "addition"
    },
    {
      "product": "CCC1=CC2=C[C@@H](C1=O)[C@H](O)CO2",
      "barrier": 61.1,
      "error": 0.6,
      "type": "[4+2] cycloaddition"
    }
  ]
}

* * *

{
  "reactant": "CC(=O)NNC(CF)C(=O)O",
  "reactions_kcal_mol": [
    {
      "product": "CC(=N)O.N=C(CF)C(=O)O",
      "barrier": 42.3,
      "error": 0.8
    },
    {
      "product": "CC1=NNC(CF)C(O)(O)O1",
      "barrier": 54.0,
      "error": 0.8
    },
    {
      "product": "CC(N)=O.N=C(CF)C(=O)O",
      "barrier": 63.5,
      "error": 0.8
    },
    {
      "product": "C=C(O)NNC(CF)C(=O)O",
      "barrier": 70.5,
      "error": 0.8,
      "type": "[1,3] hydrogen shift"
    },
    {
      "product": "CC(=O)N[NH2+]/C(CF)=C(/[O-])O",
      "barrier": 73.1,
      "error": 0.8,
      "type": "[1,2] hydrogen shift"
    },
    {
      "product": "CC(=O)NNCCF.O=C=O",
      "barrier": 78.5,
      "error": 0.8,
      "type": "loss of carbon dioxide"
    },
    {
      "product": "CC(=O)NNC(=C=O)CF.O",
      "barrier": 84.1,
      "error": 0.8,
      "type": "loss of water"
    },
    {
      "product": "C.O=C=NNC(CF)C(=O)O",
      "barrier": 87.2,
      "error": 0.8,
      "type": "loss of methane"
    }
  ]
}

* * *

{
  "reactant": "CC(Br)C=O.C[SiH2]C(F)Cl",
  "reactions_kcal_mol": [
    {
      "product": "C[C@@H](Br)CO[Si@H](C)[C@@H](F)Cl",
      "barrier": 32.1,
      "error": 0.7,
      "type": "addition"
    },
    {
      "product": "C[SiH2]O[C@@H]([C@H](F)Cl)[C@H](C)Br",
      "barrier": 50.7,
      "error": 0.7
    },
    {
      "product": "CCC=O.C[Si@@H](Br)[C@@H](F)Cl",
      "barrier": 61.9,
      "error": 0.7
    }
  ]
}

* * *

{
  "reactant": "CNC.O=C1C=CC(=O)C(CC(=O)O)=C1",
  "reactions_kcal_mol": [
    {
      "product": "CN(C)C1CC(=O)C=C(CC(=O)O)C1=O",
      "barrier": 32.6,
      "error": 1.1,
      "type": "addition"
    },
    {
      "product": "CN(C)C1(CC(=O)O)CC(=O)C=CC1=O",
      "barrier": 38.2,
      "error": 1.1,
      "type": "addition"
    }
  ]
}